Computed reactions, easiest found (electronic energies, gas phase; reactants and products apart; closed-shell steps only)

From C=CC=C.COC[Si](C)(C)Cl
* C/C=C\CCOC[Si](C)(C)Cl, barrier 53.1 ± 2.1 kcal/mol   energy change -22.6 ± 0.8 kcal/mol  (addition)
* C=CC(C)COC[Si](C)(C)Cl, barrier 95.7 ± 0.8 kcal/mol   energy change -22.6 ± 0.8 kcal/mol  (addition)

* * *

From C/N=N\C#CCl.CC1SNC1=N
* C[N-]N=C=C(Cl)/[NH+]=C1/NSC1C, barrier 15.5 ± 0.8 kcal/mol   energy change -1.2 ± 0.8 kcal/mol  (addition)

* * *

From C[Si](C)(Cl)CCN.N
* CCN.C[Si](C)(N)Cl, barrier 58.7 ± 0.6 kcal/mol   energy change -15.3 ± 0.6 kcal/mol

* * *

From C=C(/C(C)=C\C)C1(O[SiH3])CC1
* C=C/C(C)=C(\C)C1(O[SiH3])CC1, barrier 41.1 ± 0.8 kcal/mol   energy change 0.1 ± 0.8 kcal/mol  ([1,5] hydrogen shift)
* C=C1C2(CC2)O[SiH2]C1(C)CC, barrier 52.5 ± 0.9 kcal/mol   energy change -18.6 ± 0.8 kcal/mol
* C=C(CC)C(=C)C1(O[SiH3])CC1, barrier 80.7 ± 0.8 kcal/mol   energy change 0.3 ± 0.8 kcal/mol  ([1,3] hydrogen shift)
* C=C1[C@H](C)[C@H](C)[C@H]2C[C@@]12O[SiH3], barrier 104.0 ± 0.8 kcal/mol   energy change -17.2 ± 0.8 kcal/mol

* * *

From C#CC[Si](C)(C)Cl.CNC
* C[NH+](C)/C=[C-]/C[Si](C)(C)Cl, barrier 33.7 ± 0.7 kcal/mol   energy change 23.9 ± 0.7 kcal/mol  (addition)

* * *

From CN(C)C.C[Si](C)(Cl)CC(N)=O
* CN(C)CC(N)(O)C[Si](C)(C)Cl, barrier 80.3 ± 0.8 kcal/mol   energy change 3.7 ± 0.8 kcal/mol  (addition)

* * *

From C=COC.CC[Si](C)(C)Cl
* CC.CO/C=C/[Si](C)(C)Cl, barrier 77.3 ± 0.7 kcal/mol   energy change -3.2 ± 0.7 kcal/mol
* CO[C@H](C)[C@H](C)[Si](C)(C)Cl, barrier 84.3 ± 0.7 kcal/mol   energy change -21.5 ± 0.7 kcal/mol  (addition)
* COCCC(C)[Si](C)(C)Cl, barrier 93.7 ± 0.8 kcal/mol   energy change -17.9 ± 0.7 kcal/mol  (addition)
* CC[Si](C)(Cl)CCCOC, barrier 99.0 ± 0.8 kcal/mol   energy change -17.7 ± 0.7 kcal/mol  (addition)

* * *

From CC(=O)CC[Si](C)(C)Cl.[SiH4]
* CC(CC[Si](C)(C)Cl)O[SiH3], barrier 38.1 ± 0.7 kcal/mol   energy change -37.1 ± 0.7 kcal/mol  (addition)
* CC(=O)CC[Si](C)(Cl)C[SiH3].[H][H], barrier 77.9 ± 0.7 kcal/mol   energy change 3.9 ± 0.7 kcal/mol
* C[Si](C)(Cl)CCC(=O)C[SiH3].[H][H], barrier 78.7 ± 0.8 kcal/mol   energy change 5.1 ± 0.7 kcal/mol